Calculated reactions, lowest barriers found (electronic energies, gas phase; reactants and products apart; closed-shell steps only; from a machine-learned potential)

C=NC(=C(C)C)C(C)N

| product | reaction energy (eV) | barrier (eV) | kind |
|---|---|---|---|
| C=C(C)/C(=N\C)C(C)N | -0.07 ± 0.03 | 1.56 ± 0.03 | [1,5] hydrogen shift |
| CC(N)C1=NCC1(C)C | -0.09 ± 0.03 | 1.68 ± 0.03 | ring closure (ring of 4) |
| C=CC(N=C)=C(C)C.N | 0.59 ± 0.03 | 3.17 ± 0.03 | loss of ammonia |
| C[C@H]1CCN=C1[C@H](C)N | -0.98 ± 0.03 | 3.36 ± 0.03 |  |

---

NO[C@H]1[C@H]2C[C@H]21.N[SiH2]CF

| product | reaction energy (eV) | barrier (eV) | kind |
|---|---|---|---|
| C1[C@@H]2C[C@H]12.NO[SiH](N)CF | -1.69 ± 0.03 | 2.53 ± 0.03 |  |

---

COC(=O)CO[SiH3]

| product | reaction energy (eV) | barrier (eV) | kind |
|---|---|---|---|
| COC1(O[SiH3])CO1 | 1.39 ± 0.02 | 1.93 ± 0.02 |  |
| COC1CO[SiH2]O1 | -0.94 ± 0.02 | 2.14 ± 0.02 |  |
| CO[SiH2]OCC=O | -0.72 ± 0.02 | 2.24 ± 0.02 |  |
| C.O=C1CO[SiH2]O1 | -1.51 ± 0.02 | 3.22 ± 0.02 | loss of methane |
| CO/C(O)=C\O[SiH3] | 1.31 ± 0.02 | 3.23 ± 0.02 | [1,3] hydrogen shift |
| CO.O=C=CO[SiH3] | 2.28 ± 0.02 | 3.47 ± 0.02 | loss of methanol |

---

NCO[SiH2]CO

| product | reaction energy (eV) | barrier (eV) | kind |
|---|---|---|---|
| C=N.OC[SiH2]O | 0.72 ± 0.02 | 2.03 ± 0.02 |  |
| NCO[SiH]1CO1.[H][H] | 0.82 ± 0.02 | 2.52 ± 0.02 | loss of hydrogen |
| NCOC[SiH2]O | -0.11 ± 0.02 | 2.69 ± 0.02 |  |
| C[SiH](O)OCN | -2.26 ± 0.02 | 2.78 ± 0.02 |  |
| C=[SiH]OCN.O | 1.09 ± 0.02 | 3.11 ± 0.02 | loss of water |
| C=O.NC[O+]=[SiH-].[H][H] | 3.03 ± 0.02 | 3.18 ± 0.02 |  |

---

CCC1(C(O)S)CCCC1

| product | reaction energy (eV) | barrier (eV) | kind |
|---|---|---|---|
| CCC1(C=S)CCCC1.O | 0.47 ± 0.03 | 1.77 ± 0.03 | loss of water |
| CCC1(C=O)CCCC1.S | 0.41 ± 0.03 | 1.93 ± 0.03 | loss of hydrogen sulfide |
| CCC1CCCC1.OC=S | 0.47 ± 0.03 | 3.05 ± 0.03 |  |

---

CO[SiH2]C(=O)OC

| product | reaction energy (eV) | barrier (eV) | kind |
|---|---|---|---|
| CO[SiH2]OC.[C-]#[O+] | -0.69 ± 0.02 | 1.24 ± 0.02 | loss of carbon monoxide |
| CO/[SiH]=C(/O)OC | 1.96 ± 0.02 | 2.82 ± 0.02 | [1,3] hydrogen shift |
| CO.CO[SiH]=C=O | 2.09 ± 0.02 | 3.07 ± 0.02 | loss of methanol |
| C=O.COC(=O)[SiH3] | 2.11 ± 0.02 | 3.47 ± 0.02 | loss of formaldehyde |

---

COC(OS)N(C)OC

| product | reaction energy (eV) | barrier (eV) | kind |
|---|---|---|---|
| C=NC(OC)OS.CO | -0.64 ± 0.03 | 2.75 ± 0.03 | loss of methanol |
| CNC(OC)(OC)OS | -1.80 ± 0.03 | 3.44 ± 0.03 |  |

---

C[SiH2]SC(=O)C(=O)F

| product | reaction energy (eV) | barrier (eV) | kind |
|---|---|---|---|
| C[SiH2]OC(=S)C(=O)F | -0.20 ± 0.02 | 0.66 ± 0.02 | [1,3] shift of a group |
| C[SiH]=S.O=CC(=O)F | 1.07 ± 0.02 | 1.85 ± 0.03 |  |
| C[SiH](F)SC(=O)C=O | -1.59 ± 0.02 | 1.89 ± 0.02 |  |
| C[Si@H]1O[C@@H](F)C(=O)S1 | -1.52 ± 0.02 | 1.99 ± 0.02 |  |

---

CC/C=C(\C=C\S)CCC

| product | reaction energy (eV) | barrier (eV) | kind |
|---|---|---|---|
| C/C=C/C(=C\CS)CCC | -0.02 ± 0.03 | 1.71 ± 0.03 | [1,5] hydrogen shift |
| CC/C=C(/CCC)C1CS1 | 0.03 ± 0.03 | 2.17 ± 0.09 |  |

---

C/[N+]([O-])=C\c1ccco1

| product | reaction energy (eV) | barrier (eV) | kind |
|---|---|---|---|
| [CH2-]/[N+](O)=C\c1ccco1 | 1.25 ± 0.03 | 2.27 ± 0.03 | [1,3] hydrogen shift |
| CO/N=C/c1ccco1 | -0.15 ± 0.03 | 3.01 ± 0.03 | [1,2] shift of a group |

---

CC1=NCSC1=S

| product | reaction energy (eV) | barrier (eV) | kind |
|---|---|---|---|
| C=NC1(C)SC1=S | 1.42 ± 0.02 | 1.97 ± 0.02 | [1,3] shift of a group |
| Cc1[nH+]csc1[S-] | 0.41 ± 0.02 | 2.40 ± 0.02 | [1,2] hydrogen shift |
| Cc1nc[sH+]c1[S-] | 2.14 ± 0.02 | 2.76 ± 0.02 | [1,2] hydrogen shift |
| C=C1NCSC1=S | 0.61 ± 0.02 | 3.32 ± 0.02 | [1,3] hydrogen shift |
| CC(=C=S)N1CS1 | 2.53 ± 0.02 | 3.35 ± 0.09 | [1,3] shift of a group |
| Cc1ncsc1S | -0.17 ± 0.02 | 3.44 ± 0.02 | [1,5] hydrogen shift |

---

CC(C)CO[SiH3]

| product | reaction energy (eV) | barrier (eV) | kind |
|---|---|---|---|
| C=C(C)C.O[SiH3] | 0.51 ± 0.02 | 3.01 ± 0.02 |  |
| CC1CO[SiH2]C1.[H][H] | 0.55 ± 0.02 | 3.15 ± 0.02 | loss of hydrogen |
| CC(C)C=O.[SiH4] | 1.78 ± 0.02 | 3.24 ± 0.02 |  |
| CC(CO)C[SiH3] | 1.04 ± 0.02 | 3.68 ± 0.02 |  |
| CCC(C)O[SiH3] | -0.09 ± 0.02 | 3.95 ± 0.02 |  |